Calculated reactions, lowest barriers found (gas phase, electronic energies; reactants and products apart; closed-shell steps only; machine-learned potential)

{"reactant": "O=C=C1C2=NC12N=C=S", "reactions_kj_mol": [{"product": "[C-]#[N+]C(=C=C=O)N=C=S", "reaction_energy": -179, "barrier": 4, "error": 3}]}


{"reactant": "S=NOC1=C=CC=N1", "reactions_kj_mol": [{"product": "O=C1N=CC=C1N=S", "reaction_energy": -409, "barrier": 21, "error": 9, "type": "[1,3] shift of a group"}]}


{"reactant": "C#C/C(O)=C\\N.C=NCC[SiH3]", "reactions_kj_mol": [{"product": "C=NCC[SiH2]C=C=C(O)CN", "reaction_energy": -132, "barrier": 182, "error": 3, "type": "addition"}]}


{"reactant": "CC1(C)NCCC1SCN", "reactions_kj_mol": [{"product": "C=N.CC1(C)NCCC1S", "reaction_energy": 89, "barrier": 204, "error": 3}, {"product": "C=C(C)C(CCN)SCN", "reaction_energy": 47, "barrier": 300, "error": 3}, {"product": "CC1(C)[NH2+]C[CH-]C1SCN", "reaction_energy": 279, "barrier": 326, "error": 3, "type": "hydrogen shift"}, {"product": "CC(C)=NCCCSCN", "reaction_energy": 27, "barrier": 333, "error": 3}, {"product": "CC(C)(C=S)NCCCN", "reaction_energy": 66, "barrier": 363, "error": 3}, {"product": "C.CC1=NCCC1SCN", "reaction_energy": 35, "barrier": 428, "error": 3, "type": "loss of methane"}, {"product": "C=NC(C)(C)C(C)SCN", "reaction_energy": 58, "barrier": 470, "error": 3}]}


{"reactant": "COC1(OC[SiH3])CC1", "reactions_kj_mol": [{"product": "COC1(O[SiH2]C)CC1", "reaction_energy": -193, "barrier": 268, "error": 2}, {"product": "CCCC(=O)OC[SiH3]", "reaction_energy": -198, "barrier": 290, "error": 9}]}


{"reactant": "Cl[C@H]1[C@H]2CNN12", "reactions_kj_mol": [{"product": "ClN1C=CCN1", "reaction_energy": -64, "barrier": 39, "error": 2}, {"product": "C=[NH+][N-]/C=C\\Cl", "reaction_energy": -42, "barrier": 321, "error": 9}]}